Reactions found by calculation (electronic energies, gas phase; reactants and products apart; closed-shell steps only)

CC#CC#C[CH:1]1[CH2:2][O:3]1 → CC#CC#C[CH2:1][CH:2]=[O:3] (rearrangement): broken C1-O3, C2-H4; formed C1-H4; ΔE = -23.5 ± 0.3 kcal/mol; barrier 48.0 ± 2.0 kcal/mol

CC#CC#C[CH:1]1[CH2:2][O:3]1 → CC#CC#C[C:1]([CH3:2])=[O:3] (rearrangement): broken C1-H4, C2-O3; formed C2-H4; ΔE = -28.4 ± 0.3 kcal/mol; barrier 64.5 ± 2.0 kcal/mol

CC#C[C:1]#C[CH:2]1[CH2:3][O:4]1 → CC#C[CH:1]=C=[CH:2][CH:3]=[O:4] (rearrangement): broken C2-O4, C3-H5; formed C1-H5; ΔE = -23.2 ± 0.3 kcal/mol; barrier 88.8 ± 2.0 kcal/mol

C[C@:1]1([SH:2])[O:3][C@@:4]1(C#N)[NH2:5] → C[C:1](=[O:3])[C:4](C#N)=[NH:5].[SH2:2] (loss of hydrogen sulfide): broken C1-S2, O3-C4, N5-H6; formed S2-H6; ΔE = -1.5 ± 0.6 kcal/mol; barrier 26.6 ± 0.6 kcal/mol

C[C@:1]1([SH:2])[C@](N)(C#N)[O:3]1 → C[C:1](C(N)(C#N)[OH:3])=[S:2] (rearrangement): broken C1-O3, S2-H4; formed O3-H4; ΔE = -12.0 ± 0.6 kcal/mol; barrier 34.6 ± 0.6 kcal/mol

C[C@@]1(S)[O:1][C@:2]1(C#N)[NH2:3] → CC(S)([OH:1])[C:2](C#N)=[NH:3] (rearrangement): broken O1-C2, N3-H4; formed O1-H4; ΔE = -11.8 ± 0.6 kcal/mol; barrier 62.2 ± 0.6 kcal/mol

C(#[CH:1])[CH:2]1COC1.CCN(O)[CH:3]=[NH:4] → CCN(O)[CH:3]([CH:1]=C=[C:2]1COC1)[NH2:4] (addition): broken C2-H5; formed C1-C3, H5-N4; ΔE = -12.2 ± 0.8 kcal/mol; barrier 35.4 ± 0.9 kcal/mol

COC(C)/C(N=[S:1])=N/[OH:2] → COC(C)/C(N=[O:2])=N/[SH:1] ([1,5] hydrogen shift): broken O2-H3; formed S1-H3; ΔE = -3.0 ± 2.1 kcal/mol; barrier 7.6 ± 2.1 kcal/mol

COC(/C(N=[S:2])=N/O)[CH3:1] → COC1C([N-]O)=N[SH+:2][CH2:1]1 (rearrangement): broken C1-H3; formed C1-S2, S2-H3; ΔE = -4.9 ± 2.1 kcal/mol; barrier 45.4 ± 2.2 kcal/mol

CCCCC(C)[C:1](C)([CH3:2])[NH2:3] → CCCCC(C)[C:1](C)=[CH2:2].[NH3:3] (loss of ammonia): broken C1-N3, C2-H4; formed N3-H4; ΔE = 14.7 ± 0.7 kcal/mol; barrier 72.7 ± 0.7 kcal/mol

CCCC[CH:1](C)C(C)(C)[NH2:2] → CCCC[C-:1](C)C(C)(C)[NH3+:2] ([1,3] hydrogen shift): broken C1-H3; formed N2-H3; ΔE = 75.6 ± 0.7 kcal/mol; barrier 75.9 ± 0.7 kcal/mol

CCCC[CH:1](C)[C:2](C)(C)[NH2:3] → CCCC[CH2:1]C.C[C:2](C)=[NH:3] (fragmentation): broken C1-C2, N3-H4; formed C1-H4; ΔE = 14.1 ± 0.7 kcal/mol; barrier 99.2 ± 0.7 kcal/mol

CCCCC(C)[C:1](C)([CH3:2])[NH2:3] → CCCCC(C)[C:1](C)=[NH:3].[CH4:2] (loss of methane): broken C1-C2, N3-H4; formed C2-H4; ΔE = 11.4 ± 0.7 kcal/mol; barrier 99.6 ± 0.7 kcal/mol

O=[C:1]([F:2])[Si:3]1(Cl)C=CCC1 → Cl[Si:3]1([F:2])C=CCC1.[O+]#[C-:1] (loss of carbon monoxide): broken C1-F2, C1-Si3; formed F2-Si3; ΔE = -34.1 ± 0.6 kcal/mol; barrier 15.8 ± 0.6 kcal/mol

F[C:2]([Si]1(Cl)C[CH2:4]C=[CH:3]1)=[O:1] → F[C@:2]1([OH:1])[Si@@]2(Cl)C[CH:4]=C[C@H:3]21 (rearrangement): broken C4-H5; formed O1-H5, C2-C3; ΔE = 46.5 ± 0.7 kcal/mol; barrier 64.2 ± 0.6 kcal/mol

F[C:2]([Si]1(Cl)CC[CH:4]=[CH:3]1)=[O:1] → F[C@@:2]12[Si@@]3(Cl)CC[C@@H:4]([O:1]1)[C@H:3]32 (rearrangement): formed O1-C4, C2-C3; ΔE = 60.2 ± 0.7 kcal/mol; barrier 79.2 ± 0.6 kcal/mol

O=C(F)[Si:1]1([Cl:2])C=C[CH2:3]C1 → O=C(F)[Si:1]1=CC=[CH:3]C1.[ClH:2] (loss of hydrogen chloride): broken Si1-Cl2, C3-H4; formed Cl2-H4; ΔE = 75.5 ± 0.6 kcal/mol; barrier 81.6 ± 0.6 kcal/mol

O=C(F)[Si:1]1([Cl:2])C=CC[CH2:3]1 → O=C(F)[Si:1]1=[CH:3]CC=C1.[ClH:2] (loss of hydrogen chloride): broken Si1-Cl2, C3-H4; formed Cl2-H4; ΔE = 79.0 ± 0.6 kcal/mol; barrier 84.9 ± 0.6 kcal/mol

C=C[C@](F)(SC)[C@@H:1]([SH:2])[O:3]C → C=CC(F)(SC)[CH:1]=[S:2].C[OH:3] (loss of methanol): broken C1-O3, S2-H4; formed O3-H4; ΔE = 18.6 ± 0.7 kcal/mol; barrier 38.0 ± 0.7 kcal/mol

CO[C@@H:3]([C@:2](F)(C=[CH2:1])SC)[SH:4] → CO[CH:3]=[S:4].CS/[C:2](F)=C/[CH3:1] (fragmentation): broken C2-C3, S4-H5; formed C1-H5; ΔE = 9.8 ± 0.7 kcal/mol; barrier 41.9 ± 0.7 kcal/mol

CO[C@H](S)[C@:2](F)(C=[CH2:1])[S:3][CH3:4] → COC(S)/[C:2](F)=C/[CH3:1].[S:3]=[CH2:4] (fragmentation): broken C2-S3, C4-H5; formed C1-H5; ΔE = 25.9 ± 0.7 kcal/mol; barrier 44.3 ± 0.7 kcal/mol

CO[C@H](S)[C@:2](F)(C=[CH2:1])[S:3][CH3:4] → COC(S)/[C:2](F)=C\[CH3:1].[S:3]=[CH2:4] (fragmentation): broken C2-S3, C4-H5; formed C1-H5; ΔE = 27.9 ± 0.7 kcal/mol; barrier 46.5 ± 0.7 kcal/mol

CO[C@@H]([C@@](F)(SC)[CH:2]=[CH2:1])[SH:3] → CO[C@H]1[C@@](F)(SC)[C@H:2]([CH3:1])[S:3]1 (rearrangement): broken S3-H4; formed C1-H4, C2-S3; ΔE = -8.3 ± 0.7 kcal/mol; barrier 52.6 ± 2.1 kcal/mol

C=C[C@:1](F)(SC)[C@H:2](OC)[SH:3] → C=C[CH:1](F)SC.CO[CH:2]=[S:3] (fragmentation): broken C1-C2, S3-H4; formed C1-H4; ΔE = 9.7 ± 0.7 kcal/mol; barrier 82.6 ± 0.7 kcal/mol

CC[NH:2]/N=C(/C)C#[CH:1] → CC/[N:2]=N/C(C)=C=[CH2:1] ([1,5] hydrogen shift): broken N2-H3; formed C1-H3; ΔE = 2.4 ± 0.6 kcal/mol; barrier 37.6 ± 0.6 kcal/mol

C/C(C#[CH:1])=N/[NH:2][CH2:3]C → CC(=C=[CH:1][CH2:3]C)N=[NH:2] ([1,5] shift of a group): broken N2-C3; formed C1-C3; ΔE = 1.4 ± 0.6 kcal/mol; barrier 72.7 ± 0.6 kcal/mol